Calculated reactions and barriers (electronic energies, gas phase; reactants and products apart; machine-learned potential, ±0.6 kcal/mol)

reactant: C(=[CH2:3])[OH:4].SC[C:1](Cl)=[O:2]
product: SC[C:1](Cl)([OH:2])[CH2:3]C=[O:4]
bonds: broken O4–H5; formed C1–C3, O2–H5
reaction energy: -21.5 kcal/mol
barrier: 15.0 kcal/mol

reactant: O=C(Cl)C[SH:1].O[CH:3]=[CH2:2]
product: O=C(Cl)C[S:1][CH:3](O)[CH3:2]
bonds: broken S1–H4; formed S1–C3, H4–C2
reaction energy: -21.2 kcal/mol
barrier: 35.6 kcal/mol

reactant: C=C[OH:3].SC[C:1](Cl)=[O:2]
product: C=C[O:3][C:1](Cl)(CS)[OH:2]
bonds: broken O3–H4; formed C1–O3, O2–H4
reaction energy: -4.9 kcal/mol
barrier: 40.0 kcal/mol

reactant: O=C(Cl)C[SH:1].O[CH:3]=[CH2:2]
product: O=C(Cl)C[S:1][CH2:2][CH2:3]O
bonds: broken S1–H4; formed S1–C2, H4–C3
reaction energy: -21.3 kcal/mol
barrier: 50.7 kcal/mol

reactant: C(=[CH2:3])[OH:4].SC[C:1](Cl)=[O:2]
product: SC[CH:1](Cl)[O:2][CH2:3]C=[O:4]
bonds: broken O4–H5; formed C1–H5, O2–C3
reaction energy: -5.5 kcal/mol
barrier: 52.4 kcal/mol


reactant: O[CH:4]=[CH2:3].[SiH3][CH2:1]C(Cl)=[O:2]
product: O[CH:4]([O:2]/C(Cl)=[CH:1]\[SiH3])[CH3:3]
bonds: broken C1–H5; formed O2–C4, H5–C3
reaction energy: -3.7 kcal/mol
barrier: 33.2 kcal/mol

reactant: C=C[OH:2].O=C(Cl)C[SiH3:1]
product: C=C[O:2][SiH2:1]CC(=O)Cl.[H:3][H:4]
bonds: broken Si1–H3, O2–H4; formed Si1–O2, H3–H4
reaction energy: -16.8 kcal/mol
barrier: 41.9 kcal/mol

reactant: C=C[OH:3].[SiH3]C[C:1](Cl)=[O:2]
product: C=C[O:3][C:1](Cl)(C[SiH3])[OH:2]
bonds: broken O3–H4; formed C1–O3, O2–H4
reaction energy: -2.1 kcal/mol
barrier: 41.9 kcal/mol

reactant: O[CH:4]=[CH2:3].[SiH3][CH2:1]C(Cl)=[O:2]
product: O[CH2:4][CH2:3][O:2]/C(Cl)=[CH:1]\[SiH3]
bonds: broken C1–H5; formed O2–C3, H5–C4
reaction energy: 6.9 kcal/mol
barrier: 49.1 kcal/mol

reactant: C(=[CH2:3])[OH:4].[SiH3]C[C:1](Cl)=[O:2]
product: [SiH3]C[CH:1](Cl)[O:2][CH2:3]C=[O:4]
bonds: broken O4–H5; formed C1–H5, O2–C3
reaction energy: -1.0 kcal/mol
barrier: 55.4 kcal/mol